Calculated relative energies of isomers, kcal/mol (electronic energies, gas phase; best shapes found; ±0.8 kcal/mol)

isomer,energy
C=C(CC)C(=C)B(C)CNN,0.0
C=C1[B-]2(C)C[NH+](N)CC12CC,20.3
C=C(CC)C(=C)/[B-](C)=C/[NH2+]N,22.4

isomer,energy
N/C=N/C1(N)CNCOC1,0.0
C=NCC(N)(CO)/N=C/N,8.2
CNCOCC(=N)/N=C/N,10.2

isomer,energy
C=C/C(C)=C/N=C(/N)C(=O)Cl,0.0
C=CC(C)(C=N)C(=N)C(=O)Cl,9.5
C=C[C@@]1(C)C=N[C@@]1(N)C(=O)Cl,19.6

isomer,energy
N[C@@]1(F)NC=C[C@H](Br)C[C@H]1F,0.0
N=CCC(Br)C/C(F)=C(\N)F,21.2
N/C=C/C(Br)C/C(F)=C(\N)F,22.0